Computed activation energies (electronic energies, gas phase; closed-shell steps only; from a machine-learned potential)

Reactions of CC#C[C@@H]1C=CCC[C@@H]1CO
1. C/C=C1\[C@H]2[C@@H](CO)CC=C[C@@H]12; activation energy 54.7 ± 0.5 kcal/mol
2. CC1=C[C@@H]2C=CCC[C@@H]2CO1; activation energy 80.1 ± 0.5 kcal/mol

Reactions of CP(C)[C@@H]1CCC=C[C@H]1S
1. CP(C)C1C=CC=CC1.S; activation energy 50.0 ± 0.7 kcal/mol  (loss of hydrogen sulfide)
2. C=CCCC(C=S)P(C)C; activation energy 55.1 ± 2.1 kcal/mol
3. CP(C)[C@@H]1CCC[C@H]2S[C@@H]12; activation energy 58.8 ± 0.7 kcal/mol
4. CP(C)CCC/C=C\C=S; activation energy 79.7 ± 0.7 kcal/mol

Reactions of NC[C@@H]1C=CCC[C@@H]1S
1. NC[C@@H]1C[C@H]2CC[C@@H]1S2; activation energy 58.0 ± 2.1 kcal/mol
2. NC[C@H]1[C@@H]2CCC[C@H]1S2; activation energy 59.1 ± 2.1 kcal/mol
3. C=C1C=CCCC1S.N; activation energy 64.1 ± 0.6 kcal/mol  (loss of ammonia)
4. NCC/C=C\CCC=S; activation energy 78.9 ± 0.6 kcal/mol

Reactions of O[C@@H]1CCC=C[C@H]1c1cccs1
1. c1csc([C@@H]2C[C@@H]3CC[C@H]2O3)c1; activation energy 77.5 ± 0.8 kcal/mol
2. O=CCC/C=C\Cc1cccs1; activation energy 89.0 ± 0.8 kcal/mol
3. CC/C=C\C(C=O)c1cccs1; activation energy 92.0 ± 0.8 kcal/mol

Reactions of N#C[C@@H]1C=CCC[C@@H]1CCO
1. N#C[C@@H]1C[C@H]2CC[C@@H]1CCO2; activation energy 61.5 ± 0.8 kcal/mol
2. C=O.C[C@H]1CCC=C[C@H]1C#N; activation energy 93.4 ± 0.8 kcal/mol  (loss of formaldehyde)
3. C=CCC(C#N)C(=C)CCO; activation energy 93.7 ± 0.8 kcal/mol
4. N#C/C=C\CC/C=C/CCO; activation energy 93.7 ± 2.1 kcal/mol

Reactions of C[C@@H]1CCC=C[C@H]1CN
1. C=C1C=CCCC1C.N; activation energy 66.3 ± 0.7 kcal/mol  (loss of ammonia)
2. C=C/C=C(/CN)C(C)C; activation energy 99.4 ± 2.1 kcal/mol

Reactions of N#C[C@@H]1C=CCC[C@@H]1CCl
1. C=C1CCC=CC1C#N.Cl; activation energy 62.9 ± 0.7 kcal/mol  (loss of hydrogen chloride)
2. C#N.ClCC1C=CC=CC1; activation energy 66.3 ± 0.7 kcal/mol  (loss of hydrogen cyanide)
3. N#C/C=C/CCC/C=C/Cl; activation energy 71.0 ± 0.7 kcal/mol
4. N=C=C/C=C\C/C=C/CCl; activation energy 81.4 ± 0.7 kcal/mol

Reactions of CC(=O)N[C@@H]1CCC=C[C@@H]1Br
1. CC1=N[C@@H]2CC[C@@H](C[C@@H]2Br)O1; activation energy 72.2 ± 0.8 kcal/mol
2. C.O=C=N[C@@H]1CCC=C[C@@H]1Br; activation energy 87.7 ± 0.8 kcal/mol  (loss of methane)
3. CC(=O)/N=C\CC/C=C\CBr; activation energy 108.7 ± 0.8 kcal/mol